Calculated reactions, lowest barriers found (gas phase, no zero-point energy)

{
 "reactant": "C#C/C=C\\C=[OH+]",
 "reactions_ev": [
  {
   "product": "C=C1C=CC=[O+]1",
   "barrier": 1.2,
   "reaction_energy": -1.48,
   "error": 0.01
  },
  {
   "product": "C1=CC=C[OH+]C=1",
   "barrier": 2.17,
   "reaction_energy": 2.13,
   "error": 0.01,
   "type": "ring closure (ring of 6)"
  },
  {
   "product": "C1=C[C@H]2[OH+][C@H]2C=1",
   "barrier": 2.96,
   "reaction_energy": 2.95,
   "error": 0.09
  },
  {
   "product": "C1=CC2C=C2[OH+]1",
   "barrier": 3.29,
   "reaction_energy": 3.04,
   "error": 0.01
  }
 ]
}